Calculated barriers (gas phase, no zero-point energy; relative to separate molecules; closed-shell steps only)

product, barrier (kcal/mol)

Reactions of C/C=C(/C)C(CC)OC
C=O.CC/C=C(\C)CC	48.6 ± 0.4

Reactions of CC(=O)/C=C/CCl.CCO
CCOC(CCCl)C(C)=O	55.0 ± 0.7
CCOC(/C=C(\C)O)CCl	55.4 ± 0.7
CC[C@H](C(C)=O)[C@H](O)CCl	72.0 ± 0.7

Reactions of CS.ClC/C=C/c1ccco1
CSC1C=CO/C1=C/CCCl	32.3 ± 2.1
CSC(/C=C1\CC=CO1)CCl	35.6 ± 0.8
CSC(CCCl)c1ccco1	40.3 ± 2.2
CSC(CCl)Cc1ccco1	51.5 ± 0.8
CS[C@H]1C=CO[C@@H]1/C=C/CCl	52.4 ± 0.8

Reactions of C=CN(C)C.ClC/C=C\Br
C[C@H]([C@H](Br)/C=C/Cl)N(C)C	32.8 ± 0.7
C[C@H]([C@@H](Br)/C=C/Cl)N(C)C	34.0 ± 0.7
CN(C)CCC(Br)/C=C/Cl	37.0 ± 0.7

Reactions of ClC/C=C/c1ccco1.[SiH4]
[SiH3]C1C=CO/C1=C/CCCl	36.7 ± 0.7
[SiH3]C1(/C=C/CCl)C=CCO1	39.7 ± 0.7
[SiH3]C(/C=C1\CC=CO1)CCl	40.6 ± 0.7
[SiH3][C@H]1C=C[C@H](/C=C/CCl)O1	41.0 ± 0.7
[SiH3]C(CCCl)c1ccco1	58.6 ± 0.8

Reactions of CC(=N)SCO.ClC1=C=NCN1
CC(=N)SCOC1(Cl)C=NCN1	7.2 ± 0.8

Reactions of CC#C/C=C/CCl.O=CO
CC1=C=C[C@H](CCl)O[C@@H]1O	41.4 ± 0.7
CC1=C=C[C@H](CCl)[C@@H](O)O1	46.4 ± 0.7
CC=C=CC(CCl)C(=O)O	54.8 ± 0.8

Reactions of C=CC(=C)C.CC(=O)N/C=C/CCl
CC(=O)N[C@H]1CC=C(C)C[C@@H]1CCl	23.8 ± 0.9
C=C(C)[C@H](C)[C@H](/C=C\Cl)NC(C)=O	37.2 ± 0.9
C=C=C(C)CC(C)(O)N/C=C/CCl	55.3 ± 0.9
C=CC(=C)C.CC(=O)/N=C/CCCl	68.4 ± 0.9